Isomers, calculated energies in kJ/mol (gas phase, no zero-point energy; best shapes found; ±2 kJ/mol)

C=C(PC=C=O)SC < CSC1(C=O)CC=P1 < CSC(=P)CC=C=O < CSC(=C=O)CC=P < CS[C@@]12C[C@@H](P1)C2=O < CS[C@@]12C[C@H]3P1[C@]32O
0, 6, 18, 35, 36, 107